Computed reactant, transition state and product (electronic energies, gas phase; ±0.6 kcal/mol)

ClC/C=C/c1cccs1.[Br-] → BrC/C=C/c1cccs1.[Cl-] (substitution at carbon)

Reactant (Å):
C 0.1 -0.3 0.6
C 0.3 -1.5 0.0
C 0.6 -2.7 0.8
Cl -0.6 -4.1 0.5
C -0.2 0.9 -0.2
C -0.2 1.1 -1.5
C -0.5 2.4 -1.9
C -0.7 3.2 -0.8
S -0.5 2.3 0.7
H 0.2 -0.3 1.7
H 0.1 -1.7 -1.0
H 1.6 -3.1 0.6
H 0.6 -2.5 1.9
H -0.1 0.3 -2.3
H -0.6 2.8 -2.9
H -0.9 4.3 -0.7
Br 1.0 -0.9 4.0

Transition state (Å), 16.5 kcal/mol above it:
C -0.1 -0.3 0.8
C 0.7 -1.3 0.4
C 0.9 -2.4 1.2
Cl -0.7 -3.8 -0.0
C -0.5 0.9 -0.0
C -0.4 1.0 -1.4
C -0.8 2.3 -1.9
C -1.2 3.1 -0.8
S -1.1 2.3 0.7
H -0.6 -0.3 1.8
H 1.2 -1.2 -0.6
H 1.6 -3.2 0.8
H 0.4 -2.6 2.1
H -0.0 0.2 -2.1
H -0.8 2.6 -2.9
H -1.5 4.1 -0.9
Br 2.8 -1.5 2.5

Product (Å), at 5.3 kcal/mol:
C -0.0 -0.2 1.0
C 0.7 -1.2 0.7
C 1.1 -2.2 1.7
Cl 0.8 -2.1 -2.7
C -0.5 0.8 0.1
C -0.5 0.8 -1.3
C -1.0 2.0 -1.8
C -1.5 2.9 -0.9
S -1.2 2.3 0.7
H -0.3 -0.0 2.1
H 1.0 -1.4 -0.3
H 1.0 -3.3 1.3
H 0.6 -2.2 2.6
H -0.1 -0.0 -1.8
H -1.1 2.2 -2.9
H -1.9 3.9 -1.1
Br 3.0 -2.1 2.2

Bond lengths, start to saddle to product (Å; atoms in order): C3–Cl4 1.81, 2.38, 4.36; C3–Br17 3.70, 2.47, 1.98


CC/C(P)=C(/S)CN → CCC(=P)C(S)CN

Reactant (Å):
C 0.3 0.1 -2.2
C 0.8 -0.8 -1.1
C 1.0 -0.1 0.2
P 2.6 0.7 0.5
C 0.0 -0.0 1.1
S 0.3 1.0 2.5
C -1.3 -0.6 1.0
N -2.3 0.4 0.6
H 0.9 0.9 -2.3
H -0.7 0.4 -1.9
H 0.2 -0.5 -3.1
H 1.8 -1.2 -1.4
H 0.2 -1.7 -1.0
H 2.3 2.0 0.6
H 3.0 0.8 -0.9
H -0.3 0.2 3.4
H -1.6 -1.1 2.0
H -1.3 -1.4 0.2
H -2.3 1.1 1.3
H -3.2 -0.0 0.7

Transition state (Å), 42.9 kcal/mol above it:
C 0.3 -0.1 -2.1
C 0.9 -0.9 -0.9
C 1.0 -0.1 0.3
P 2.5 0.8 0.8
C -0.1 0.0 1.3
S 0.1 1.2 2.6
C -1.5 -0.5 1.0
N -2.2 0.6 0.3
H 0.9 0.7 -2.3
H -0.7 0.2 -1.8
H 0.2 -0.8 -2.9
H 1.9 -1.3 -1.2
H 0.3 -1.8 -0.7
H 2.0 2.1 0.7
H 3.0 0.8 -0.5
H 0.4 -0.5 2.2
H -1.9 -0.8 2.0
H -1.4 -1.4 0.3
H -2.2 1.4 1.0
H -3.2 0.3 0.2

Product (Å), at 1.7 kcal/mol:
C 0.4 -0.6 -2.0
C 1.0 -1.1 -0.7
C 1.1 -0.0 0.3
P 2.3 1.2 0.3
C 0.1 -0.1 1.4
S 0.3 1.1 2.7
C -1.4 -0.1 0.9
N -1.7 1.2 0.3
H 1.0 0.1 -2.5
H -0.6 -0.2 -1.9
H 0.2 -1.4 -2.7
H 2.0 -1.5 -1.0
H 0.4 -1.9 -0.3
H 0.3 2.2 2.0
H 2.9 0.7 -0.9
H 0.2 -1.0 1.9
H -2.0 -0.4 1.7
H -1.5 -0.9 0.1
H -1.9 1.9 1.0
H -2.6 1.1 -0.2

Bond lengths, start to saddle to product (Å; atoms in order): P4–H14 1.41, 1.41, 2.80; S6–H16 1.34, 1.86, 2.32; C5–H16 2.34, 1.15, 1.10; S6–H14 2.93, 2.83, 1.34